Lowest calculated barriers found (gas phase, no zero-point energy; products apart, ions in contact; closed-shell steps only; machine-learned potential)

Start: COP(=O)([O-])OCc1ccc(Cl)cc1
  COP1(=O)O\C=C/C(Cl)=C\C=[C-]\CO1   energy change 112.2 ± 1.0 kcal/mol, Ea = 118.8 ± 1.0 kcal/mol  ([1,5] shift of a group)
  C=O.COP([O-])Oc1ccc(Cl)cc1   energy change 64.6 ± 1.0 kcal/mol, Ea = 131.2 ± 2.2 kcal/mol  (loss of formaldehyde)

Start: CCC/N=C(\C)N(C)C
  CCCN(C)/C(C)=N/C   energy change 0.3 ± 0.6 kcal/mol, Ea = 72.2 ± 0.6 kcal/mol  ([1,3] shift of a group)
  C=NC(=C)N(C)C.CC   energy change 30.1 ± 0.6 kcal/mol, Ea = 80.9 ± 0.6 kcal/mol  (loss of ethane)